Computed activation energies (gas phase, no zero-point energy; relative to the pair in contact)

CC(=O)C=O.[N-]=[N+]=[N-]

| product | barrier (kJ/mol) | kind |
|---|---|---|
| C=C([O-])C=O.[N-]=[N+]=N | 82 ± 2 | hydrogen transfer between molecules |
| CC(=O)C1N=N[N-]O1 | 93 ± 2 | [3+2] cycloaddition |
| CC(=O)C1[N-]N=NO1 | 94 ± 2 | [3+2] cycloaddition |
| CC1(C=O)[N-]N=NO1 | 101 ± 2 | [3+2] cycloaddition |
| C=C([O-])C(O)N=[N+]=[N-] | 138 ± 2 | addition |
| CC(=O)C1[N-]O1.N#N | 208 ± 2 |  |

* * *

CC#[O+].c1ccoc1

| product | barrier (kJ/mol) | kind |
|---|---|---|
| C1=CC[O+]=C1.C=C=O | 82 ± 1 | hydrogen transfer between molecules |
| C1=C[O+]=CC1.C=C=O | 103 ± 1 | hydrogen transfer between molecules |

* * *

C=C[O-].O=CF

| product | barrier (kJ/mol) | kind |
|---|---|---|
| C=CO.[C-]#[O+].[F-] | 25 ± 2 | loss of fluoride |

* * *

CSC=O.[Br-]

| product | barrier (kJ/mol) | kind |
|---|---|---|
| CS.[Br-].[C-]#[O+] | 162 ± 1 | loss of carbon monoxide |
| CBr.O=C[S-] | 268 ± 1 | substitution at carbon |

* * *

CC(C)C=O.C[S-]

| product | barrier (kJ/mol) | kind |
|---|---|---|
| CC(C)=C[O-].CS | 56 ± 2 | hydrogen transfer between molecules |
| CC(C)[S-].CC=O | 247 ± 2 |  |
| COC([S-])C(C)C | 252 ± 2 |  |

* * *

N#CCc1ccco1.[Br-]

| product | barrier (kJ/mol) | kind |
|---|---|---|
| BrCc1ccco1.[C-]#N | 221 ± 3 | substitution at carbon |
| N#CC/C(Br)=C\C=C/[O-] | 251 ± 3 |  |
| C=C1OC=CC1Br.[C-]#N | 289 ± 3 |  |
| N#CC/C([O-])=C/C=C\Br | 305 ± 3 |  |

* * *

C#CCc1ccco1.[OH-]

| product | barrier (kJ/mol) | kind |
|---|---|---|
| C#CCc1cc[c-]o1.O | 7 ± 2 | hydrogen transfer between molecules |
| C#CCc1[c-]cco1.O | 13 ± 2 | hydrogen transfer between molecules |
| C#CCc1c[c-]co1.O | 23 ± 2 | hydrogen transfer between molecules |

* * *

C=[NH2+].Nc1ccco1

| product | barrier (kJ/mol) | kind |
|---|---|---|
| C=N.[NH3+]c1ccco1 | 8 ± 2 | hydrogen transfer between molecules |

* * *

O=Cc1ccc(F)cc1.[F-]

| product | barrier (kJ/mol) | kind |
|---|---|---|
| [O-]C(F)c1ccc(F)cc1 | 24 ± 3 | addition |

* * *

C[O-].c1ccoc1

| product | barrier (kJ/mol) | kind |
|---|---|---|
| CO.[c-]1ccco1 | 13 ± 1 | hydrogen transfer between molecules |
| CO.[c-]1ccoc1 | 26 ± 1 | hydrogen transfer between molecules |
| CO/C=C/C=C\[O-] | 143 ± 1 |  |

* * *

[O-]O.c1coc(C2CO2)c1

| product | barrier (kJ/mol) | kind |
|---|---|---|
| [O-]CC(OO)c1ccco1 | 53 ± 2 |  |
| OO.[O-]/C=C/c1ccco1 | 155 ± 9 |  |

* * *

[OH-].c1ccc(Cc2ccco2)cc1

| product | barrier (kJ/mol) | kind |
|---|---|---|
| O.[c-]1ccoc1Cc1ccccc1 | 39 ± 2 | hydrogen transfer between molecules |
| O.[c-]1ccc(Cc2ccccc2)o1 | 40 ± 2 | hydrogen transfer between molecules |
| O.[c-]1coc(Cc2ccccc2)c1 | 58 ± 2 | hydrogen transfer between molecules |
| OC1(Cc2ccco2)C=C[CH-]C=C1 | 69 ± 2 | addition |